Isomers by computed energy, kJ/mol (gas phase, electronic energies; best shapes found; machine-learned potential)

C=CC(=C)CC=O < C=CC/C=C\C=O < C=C1CC1CC=O < O[C@@H]1CC2=C[C@@H]2C1 < C1=C2COCCC12 < C=COCC1=CC1 < C1=C2COC(C1)C2
0, 16 ± 1, 86 ± 1, 177 ± 1, 183 ± 1, 219 ± 1, 307 ± 8